Calculated relative energies of isomers, kJ/mol (electronic energies, gas phase; best shapes found; machine-learned potential)

CN/C(C=O)=C/NS < CNC(/C=N/S)=C/O < CN/C(=C\[O-])C[NH+]=S < C/N=C1/[C@@H](O)[C@@H]1NS
0, 10 ± 2, 84 ± 9, 154 ± 2

NC(/C=C/Br)=C/C=O < NC1C=CO/C1=C/Br < N=C/C=C\O/C=C/Br
0, 32 ± 2, 98 ± 3